Loss of methane: 6 computed examples (gas phase, electronic energies; closed-shell steps only)

(barrier; kcal/mol)
- COCCOCOCc1ccncc1 → C.O=CCOCOCc1ccncc1: 93.4 ± 2.2
- CC1CPC(O)=C1F → C.OC1=PCC=C1F: 69.4 ± 0.6
- COCOCC(C)(C)C → C.CC(C)(C)COC=O: 98.4 ± 0.4
- CC/N=C(/CC)N(C)[SiH3] → C.C/C=N/C(CC)=N\[SiH3]: 78.5 ± 0.6
- COCOC[Si](C)(C)C → C.C=[Si](C)COCOC: 102.1 ± 0.6
- CC(=O)N/C=C/C(C=O)c1ccc(C#N)cc1 → C.N#Cc1ccc(C(C=O)/C=C/N=C=O)cc1: 86.9 ± 1.2